Computed reactions and barriers (gas phase, no zero-point energy; products apart, ions in contact; closed-shell steps only; from a machine-learned potential)

CCC(C=O)=[C:1]=C(C)N(C)[NH2:2] → CCC(=C/[O-])/[CH:1]=C(\C)[N+](C)=[NH:2] ([1,4] hydrogen shift): broken N2–H3; formed C1–H3; barrier 28 ± 1 kcal/mol, reaction energy -4 ± 1 kcal/mol

CCC(=C=C(C)[N:1]([CH3:2])[NH2:3])C=O → CCC(=C=C(C)[N:1]=[CH2:2])C=O.[NH3:3] (loss of ammonia): broken N1–N3, C2–H4; formed N3–H4; barrier 59 ± 2 kcal/mol, reaction energy -7 ± 1 kcal/mol

CCC(C=[O:3])=[C:1]=C(N(C)N)[CH3:2] → CC/C(=C/[OH:3])[C:1]1=C(N(C)N)[CH2:2]1 (rearrangement): broken C2–H4; formed C1–C2, O3–H4; barrier 62 ± 1 kcal/mol, reaction energy +25 ± 1 kcal/mol

CC[C:1](=C=C(N(C)N)[CH3:2])[CH:3]=O → CC[C:1]#CC(N(C)N)=[CH2:2].O=[CH2:3] (loss of formaldehyde): broken C1–C3, C2–H4; formed C3–H4; barrier 80 ± 1 kcal/mol, reaction energy +34 ± 1 kcal/mol

[O-][CH:1](C[c:2]1ccc(C(F)(F)F)cc1)[OH:3] → O=[CH:1]C[C:2]1([OH:3])C=C[C-](C(F)(F)F)C=C1 ([1,3] shift of a group): broken C1–O3; formed C2–O3; barrier 25 ± 1 kcal/mol, reaction energy +16 ± 1 kcal/mol

OC#C[CH:1]=[C:2]=NCS[SH:3] → OC#C[CH2:1][C:2]1=NCS[S:3]1 (rearrangement): broken S3–H4; formed C1–H4, C2–S3; barrier 45 ± 1 kcal/mol, reaction energy -29 ± 1 kcal/mol

SSC[N:2]=C=CC#C[OH:1] → SSC[NH+:2]=C=CC#C[O-:1] ([1,6] hydrogen shift): broken O1–H3; formed N2–H3; barrier 47 ± 1 kcal/mol, reaction energy +5 ± 1 kcal/mol

SSCN=C=CC#[C:2][OH:1] → SSC[N+]#CC=C=[CH:2][O-:1] ([1,2] hydrogen shift): broken O1–H3; formed C2–H3; barrier 57 ± 1 kcal/mol, reaction energy +10 ± 1 kcal/mol

C[CH:4]=C=[C:3](C(N)F)[O:2]C(O)=[CH2:1] → C[C@H:4](C#[C:3][C@@H](N)F)[CH2:1]C(O)=[O:2] ([3,3] sigmatropic shift): broken O2–C3; formed C1–C4; barrier 23 ± 1 kcal/mol, reaction energy -34 ± 1 kcal/mol

C=C(O)OC(=C=CC)[CH:1]([NH2:2])[F:3] → C=C(O)OC(=C=CC)[CH:1]=[NH:2].[FH:3] (loss of hydrogen fluoride): broken C1–F3, N2–H4; formed F3–H4; barrier 41 ± 1 kcal/mol, reaction energy +12 ± 1 kcal/mol

C=[C:1]([OH:2])[O:3]C(=C=CC)C(N)F → C=[C:1]=[O:2].CC=C=C(C(N)F)[OH:3] (loss of ketene): broken C1–O3, O2–H4; formed O3–H4; barrier 47 ± 1 kcal/mol, reaction energy +10 ± 1 kcal/mol

C=C(OC(C(N)F)=[C:2]=[CH:3]C)[OH:1] → C=C1OC(C(N)F)=[C:2]([CH2:3]C)[O:1]1 (rearrangement): broken O1–H4; formed O1–C2, C3–H4; barrier 55 ± 1 kcal/mol, reaction energy -27 ± 1 kcal/mol

CC=[C:4]=C(C(N)F)[O:3][C:2](O)=[CH2:1] → C/C=[CH:4]\C(C(N)F)=[O:3].O[C:2]#[CH:1] (fragmentation): broken C1–H5, C2–O3; formed C4–H5; barrier 63 ± 1 kcal/mol, reaction energy +22 ± 1 kcal/mol

COC[O:1][CH2:2][C@@H:3](C)[C@H](C)SC → COC[OH:1].CSC(C)[C:3](C)=[CH2:2] (fragmentation): broken O1–C2, C3–H4; formed O1–H4; barrier 78 ± 1 kcal/mol, reaction energy +14 ± 1 kcal/mol

COCOC[C@@H:1](C)[C@H](C)[S:2][CH3:3] → COCOC[C@@:1]1(C)[C@H](C)[S:2]1.[CH4:3] (loss of methane): broken C1–H4, S2–C3; formed C1–S2, C3–H4; barrier 90 ± 2 kcal/mol, reaction energy +13 ± 1 kcal/mol

CS[C@@H](C)[C@H](C)CO[CH2:3][O:2][CH3:1] → CS[C@@H](C)[C@H](C)CO[CH:3]=[O:2].[CH4:1] (loss of methane): broken C1–O2, C3–H4; formed C1–H4; barrier 94 ± 2 kcal/mol, reaction energy -15 ± 1 kcal/mol

C[C@H](O)[C@H:1](N[SiH](C)C)[Br:2] → CC(O)/[CH:1]=[NH+]/[SiH](C)C.[Br-:2] (dissociation): broken C1–Br2; barrier 15 ± 1 kcal/mol, reaction energy +8 ± 1 kcal/mol

C[C@@H]([C@@H](Br)N[SiH:2](C)C)[OH:1] → C[C@H]1[C@@H](Br)N[Si:2](C)(C)[O:1]1.[H:3][H:4] (loss of hydrogen): broken O1–H3, Si2–H4; formed O1–Si2, H3–H4; barrier 43 ± 1 kcal/mol, reaction energy -12 ± 1 kcal/mol

C[SiH](C)[NH:4][C@@H:2]([C@H:1](C)O)[Br:3] → C[SiH](C)[NH2+:4]/[CH:2]=[C:1](/C)O.[Br-:3] (loss of bromide): broken C1–H5, C2–Br3; formed N4–H5; barrier 77 ± 1 kcal/mol, reaction energy +6 ± 1 kcal/mol

C[SiH](C)N[C@H](Br)[C@H:2]([CH3:1])[OH:3] → C[SiH](C)NC(Br)[CH:2]=[CH2:1].[OH2:3] (loss of water): broken C1–H4, C2–O3; formed O3–H4; barrier 77 ± 1 kcal/mol, reaction energy +19 ± 1 kcal/mol

C[SiH](C)N[C@H:3](Br)[C@H:1](C)[OH:2] → C[SiH](C)N/[C:3](Br)=[CH:1]\C.[OH2:2] (loss of water): broken C1–O2, C3–H4; formed O2–H4; barrier 77 ± 1 kcal/mol, reaction energy +18 ± 1 kcal/mol

C[SiH](C)N[C@H:3](Br)[C@H:1](C)[OH:2] → C[CH:1]=[O:2].C[SiH](C)N[CH2:3]Br (loss of acetaldehyde): broken C1–C3, O2–H4; formed C3–H4; barrier 101 ± 1 kcal/mol, reaction energy +19 ± 1 kcal/mol

CC1([SH:1])CCC/C(=N/Br)[C:2]1=[O:3] → C[C@]12CCC/C(=N/Br)[C@@:2]1([OH:3])[S:1]2 (rearrangement): broken S1–H4; formed S1–C2, O3–H4; barrier 43 ± 1 kcal/mol, reaction energy +1 ± 1 kcal/mol

C[C:1]1([SH:2])CCC/C(=[N:3]/Br)[C:4]1=O → C[C:1](CCCC([NH:3]Br)=[C:4]=O)=[S:2] (rearrangement): broken C1–C4, S2–H5; formed N3–H5; barrier 53 ± 1 kcal/mol, reaction energy +33 ± 1 kcal/mol

CC1(S)CC[CH2:1]/C(=[N:2]/Br)C1=O → CC1(S)CC[CH:1]=C([NH:2]Br)C1=O ([1,3] hydrogen shift): broken C1–H3; formed N2–H3; barrier 65 ± 1 kcal/mol, reaction energy -1 ± 1 kcal/mol

O=[C:4]1/C(=[N:3]\Br)CCC[C:2]1(S)[CH3:1] → O=[C:4]=C(CCC[C:2](S)=[CH2:1])[NH:3]Br (rearrangement): broken C1–H5, C2–C4; formed N3–H5; barrier 71 ± 1 kcal/mol, reaction energy +38 ± 1 kcal/mol

C[C:1]1(S)C(=[O:4])/C(=N\Br)C[CH2:3][CH2:2]1 → C/[C:1](S)=C(/C(C[CH:3]=[CH2:2])=N\Br)[OH:4] (rearrangement): broken C1–C2, C3–H5; formed O4–H5; barrier 73 ± 1 kcal/mol, reaction energy +29 ± 1 kcal/mol

CP[C@H:1]1[NH:2][C@@H:3](C)[O:4]1 → CP[CH:1]=[O:4].C[CH:3]=[NH:2] (retro-[2+2] cycloaddition): broken C1–N2, C3–O4; barrier 37 ± 1 kcal/mol, reaction energy 0 ± 1 kcal/mol

CP[C@H:1]1[NH:2][C@@H:3](C)[O:4]1 → CP[CH:1]=[NH:2].C[CH:3]=[O:4] (retro-[2+2] cycloaddition): broken C1–O4, N2–C3; barrier 40 ± 1 kcal/mol, reaction energy +1 ± 1 kcal/mol

C[C@@H]1N[C@H:2]([PH:1]C)[O:3]1 → CC(N/[CH:2]=[P:1]/C)[OH:3] (rearrangement): broken P1–H4, C2–O3; formed O3–H4; barrier 50 ± 1 kcal/mol, reaction energy -16 ± 1 kcal/mol

C[C@H]1O[C@@H:2]([PH:1]C)[NH:3]1 → CC(O/[CH:2]=[P:1]/C)[NH2:3] (rearrangement): broken P1–H4, C2–N3; formed N3–H4; barrier 50 ± 1 kcal/mol, reaction energy -9 ± 1 kcal/mol

C[C@@H]1N[C@H:2]([PH:1]C)[O:3]1 → CC(N/[CH:2]=[P:1]\C)[OH:3] (rearrangement): broken P1–H4, C2–O3; formed O3–H4; barrier 57 ± 1 kcal/mol, reaction energy -18 ± 1 kcal/mol